Calculated reactions, lowest barriers found (gas phase, no zero-point energy; reactants and products apart; closed-shell steps only; from a machine-learned potential)

# CC(C)=C1CC[C@@H](C)[C@H]1C

| product | barrier (kcal/mol) | reaction energy (kcal/mol) |
|---|---|---|
| C=CCC/C(=C/C)C(C)C | 72 ± 1 | 22 ± 1 |

---

# CCC(C=O)/N=N/C

| product | barrier (kcal/mol) | reaction energy (kcal/mol) |
|---|---|---|
| C=C.CN/N=C/C=O | 49 ± 1 | 22 ± 1 |
| C=NN1[C@@H](O)[C@@H]1CC | 51 ± 1 | 18 ± 1 |
| CC/C(C=O)=N/NC | 53 ± 1 | -7 ± 1 |
| C=NNC(C=O)CC | 66 ± 1 | 0 ± 1 |
| CCC(=C\O)/N=N/C | 69 ± 1 | 1 ± 1 |

---

# O=C=C[C@@H]1C[C@@H]1O

| product | barrier (kcal/mol) | reaction energy (kcal/mol) |
|---|---|---|
| O=C/C=C\CC=O | 35 ± 1 | -19 ± 1 |
| O=C1C=CC(O)C1 | 49 ± 2 | -34 ± 1 |
| CC(C=O)C=C=O | 71 ± 1 | -19 ± 1 |
| O.O=C=CC1C=C1 | 83 ± 1 | 37 ± 1 |

---

# C/C(O)=C1/CO1.NSC(=O)O

| product | barrier (kcal/mol) | reaction energy (kcal/mol) |
|---|---|---|
| CC(=O)C1(C(O)(O)SN)CO1 | 21 ± 1 | -22 ± 1 |
| C[C@@H](O)[C@@]1(OC(=O)SN)CO1 | 26 ± 1 | -27 ± 1 |

---

# CC#CCC(S)C=O

| product | barrier (kcal/mol) | reaction energy (kcal/mol) |
|---|---|---|
| C=C=CC.O=CC=S | 42 ± 1 | 28 ± 1 |
| CC#CC/C(S)=C/O | 69 ± 1 | 4 ± 1 |
| C=O.CC#CCC=S | 72 ± 2 | 31 ± 1 |
| CC#CC[C@@H]1S[C@@H]1O | 73 ± 1 | 7 ± 1 |
| C=C=CC.O=C=CS | 74 ± 1 | 26 ± 1 |
| CC1=C=CC(S)CO1 | 76 ± 1 | 24 ± 1 |
| CC1=C=C[C@@H](S)[C@H]1O | 84 ± 1 | 41 ± 1 |

---

# C=CPC(C)(CC)CO

| product | barrier (kcal/mol) | reaction energy (kcal/mol) |
|---|---|---|
| CC/C(C)=C/O.CC=P | 49 ± 1 | 18 ± 1 |
| C/C=C(/C)CO.CC=P | 52 ± 1 | 22 ± 1 |
| CC[C@@]1(C)CO[C@@H](C)P1 | 55 ± 1 | -14 ± 1 |
| CCC1(C)COCCP1 | 60 ± 1 | -14 ± 1 |
| C/C=P/C(C)(CC)CO | 60 ± 1 | -3 ± 1 |
| C=CPC(C)CC.C=O | 89 ± 1 | 20 ± 1 |

---

# C[C@@H]1C=CC(=N)[C@H]1N

| product | barrier (kcal/mol) | reaction energy (kcal/mol) |
|---|---|---|
| C/C=C/C=C(/N)C=N | 48 ± 1 | 11 ± 1 |
| C[C@@H]1C=C[C@@]2(N)N[C@@H]12 | 56 ± 2 | 19 ± 1 |
| CC1=CC=C(N)C1N | 59 ± 1 | 2 ± 1 |
| CC(C=N)/C=C\[C]N | 66 ± 1 | 51 ± 1 |
| CC1C=CC(N)=C1N | 82 ± 1 | 2 ± 1 |

---

# CCC(Cl)C=N

| product | barrier (kcal/mol) | reaction energy (kcal/mol) |
|---|---|---|
| C/C=C\C=N.Cl | 60 ± 1 | 16 ± 1 |
| C=C.N/C=C/Cl | 65 ± 1 | 31 ± 1 |
| C=C.N/C=C\Cl | 65 ± 1 | 27 ± 1 |
| CCC1C=N1.Cl | 69 ± 1 | 42 ± 1 |
| CCC=C=N.Cl | 71 ± 1 | 24 ± 1 |
| CC/C(Cl)=C\N | 92 ± 1 | 2 ± 1 |
| N[C@@H]1CC[C@@H]1Cl | 97 ± 1 | 7 ± 1 |
| C#N.CCCCl | 102 ± 1 | 9 ± 1 |